Calculated barriers for different R in [R]C=CCOC(Br)C=C (gas phase, electronic energies; products apart; lowest routes found; from a machine-learned potential, ±3 kJ/mol)

R = mercapto: C=CC(Br)OC/C=C/S → C=CC(=O)Br.C=CCS

barrier relative to R = H, reaction energy (kJ/mol)
- methylthio  -11  -13
- H  0  -16
- 4-pyridyl  1  -2
- mercapto  1  -4
- acetyl  8  -3
(R = H: 175 kJ/mol)